Calculated reactions, lowest barriers found (gas phase, electronic energies; relative to separate molecules; products apart, ions in contact; closed-shell steps only; machine-learned potential)

product, barrier, reaction energy (kcal/mol)

Reactions of CCC1(N)C=CCS1
CCC(=N)/C=C\CS	42.9 ± 0.6	13.0 ± 0.6
C/C=C(N)\C=C/CS	49.0 ± 0.6	17.0 ± 0.6
C=C.NC1=CCCS1	65.3 ± 0.6	25.9 ± 0.6  (loss of ethylene)
C/C=C1/C=CCS1.N	75.1 ± 2.1	10.4 ± 0.6  (loss of ammonia)
CC[C@]12N[C@H]1CCS2	77.8 ± 0.6	11.5 ± 0.6

---

Reactions of C[C@H]1[C@@H]2O[C@]12C=O
CC=C(C=O)C=O	21.8 ± 0.3	-53.4 ± 0.3
C/C=C\C(=O)C=O	26.1 ± 0.3	-50.9 ± 0.3
CC(C=O)C=C=O	32.2 ± 0.3	-49.5 ± 0.3

---

Reactions of C=CN[C@]1([C@@H](O)S)CCO1
C=CNC1(C=S)CCO1.O	39.7 ± 0.7	17.6 ± 0.7  (loss of water)
C[C@@H]1N[C@@]2(CCO2)[C@H](S)O1	44.0 ± 0.7	-10.2 ± 0.7
C=CNC1(C=O)CCO1.S	54.9 ± 0.7	17.6 ± 0.7  (loss of hydrogen sulfide)
C=C.C=CNC(=O)C(O)S	57.2 ± 0.7	-6.1 ± 0.7  (retro-[2+2] cycloaddition)
CC=N.O/C(S)=C1/CCO1	63.0 ± 0.7	21.1 ± 0.7
CC=N.OC(S)C1=CCO1	63.1 ± 0.7	29.3 ± 0.7

---

Reactions of C[C@H]1O[C@@H]1CO.N=C(Cl)OCBr
C[C@H]1O[C@@H]1COC(=N)OCBr.Cl	40.5 ± 0.8	-4.3 ± 0.8
C[C@H]1O[C@@H]1CO[C@](N)(Cl)OCBr	46.9 ± 0.8	-13.9 ± 0.8  (addition)
C[C@H]1O[C@@H]1COC(=N)Cl.OCBr	55.4 ± 0.8	-1.8 ± 0.8
C[C@@H](/N=C(\Cl)OCBr)[C@H](O)CO	58.6 ± 0.9	-28.7 ± 0.8

---

Reactions of CB/C(O)=C(\N)SC(C)=S
CBC(=O)C(N)=S.CC=S	49.6 ± 2.1	16.8 ± 0.7
C=C=S.CBC(O)C(N)=S	51.6 ± 0.7	23.8 ± 0.7

---

Reactions of C=C(ON)[C@H](C[C@@H]1C[SiH2]1)OC
C=C1C[C@H]([SiH2]ON)C[C@@H]1OC	68.0 ± 0.8	-56.6 ± 0.8

---

Reactions of CC(N)(N)COCO
C=O.CC(N)(N)CO	49.2 ± 0.6	16.8 ± 0.6  (loss of formaldehyde)
CC(=N)COCO.N	57.1 ± 0.6	13.2 ± 0.6  (loss of ammonia)
C/C(N)=C/OCO.N	71.5 ± 0.6	14.8 ± 0.6  (loss of ammonia)
C.N=C(N)COCO	91.5 ± 0.6	8.8 ± 0.6  (loss of methane)
CC(N)(CO)NCO	101.9 ± 0.6	4.0 ± 0.6

---

Reactions of CC[N+]1=CC[BH2-]1.CPNC#CN
CC[N+]1(C(N)=C=NPC)[BH2-]CC1	36.2 ± 0.8	-22.6 ± 0.8  (addition)

---

Reactions of CC(C)=NCBr.S=CC1C=N1
CC(C)(/N=C\Br)N1CC1C=S	23.2 ± 0.8	-30.2 ± 0.8  (addition)
CC(C)N(CBr)C1N=C1C=S	27.2 ± 0.8	-18.2 ± 0.8  (addition)
C=C(C)N(CBr)SCC1C=N1	34.3 ± 0.8	-9.3 ± 0.8  (addition)

---

Reactions of C/C=C/C(C)=N/CNC
C=N.C=NC(C)/C=C/C	50.1 ± 0.6	24.7 ± 0.6
CC=C=C(C)NCNC	67.3 ± 0.6	18.0 ± 0.6  ([1,3] hydrogen shift)

---

Reactions of CC1=C=NCN1S
CC1=NC[N+]#C1.[SH-]	10.9 ± 2.1	8.0 ± 2.1  (dissociation)

---

Reactions of C#C[C@H](P)[C@](F)(C#N)CC
CCC(F)=C=NC=C=CP	53.8 ± 0.7	33.8 ± 0.7  ([3,3] sigmatropic shift)
C=C1P[C@@H]1[C@](F)(C#N)CC	58.9 ± 2.1	-9.0 ± 0.7
C#C[C@@H]1PN=C[C@]1(F)CC	59.2 ± 2.1	-8.4 ± 0.7
C#CC=P.CCC(F)=C=N	60.1 ± 0.7	52.2 ± 0.7
C#C[C@@H]1PN[C][C@]1(F)CC	63.9 ± 0.7	25.1 ± 0.7
CC/C(F)=C/N=C\C#CP	92.2 ± 0.7	11.8 ± 0.7